Calculated reaction energies (gas phase, no zero-point energy; reactants and products apart; ±3 kJ/mol)

reactant: C#CCC=C=C.c1c[nH]cn1
product: C#CC/C=C1\C[C@H]2C=N[C@@H]1N2
reaction energy: -69 kJ/mol

reactant: C#CCC=C=C.c1c[nH]cn1
product: C#C/C=C/C(=C)C1CNC=N1
reaction energy: -91 kJ/mol

reactant: C#CCC=C=C.c1c[nH]cn1
product: C#CC[C@H](C#C)[C@@H]1CNC=N1
reaction energy: -16 kJ/mol

reactant: C#CCC=C=C.c1c[nH]cn1
product: C=C=CCC(=C)C1C=NC=N1
reaction energy: -90 kJ/mol

reactant: C#CCC=C=C.c1c[nH]cn1
product: C=C=CC/C=C/C1C=NC=N1
reaction energy: -85 kJ/mol

reactant: C#CCC=C=C.c1c[nH]cn1
product: C#CCC(C=C)n1ccnc1
reaction energy: -132 kJ/mol

reactant: C#CCC=C=C.c1c[nH]cn1
product: C=C=CC/C=C/n1ccnc1
reaction energy: -146 kJ/mol

---

reactant: C=C=CC(C)=O.c1c[nH]cn1
product: C=C1[C@H](C(C)=O)[C@H]2C=N[C@@H]1N2
reaction energy: -52 kJ/mol

reactant: C=C=CC(C)=O.c1c[nH]cn1
product: C#C/C=C(\C)O.c1c[nH]cn1
reaction energy: 41 kJ/mol

reactant: C=C=CC(C)=O.c1c[nH]cn1
product: C=C1C=C(C)O[C@H]2NC=N[C@@H]12
reaction energy: -99 kJ/mol

reactant: C=C=CC(C)=O.c1c[nH]cn1
product: CC(=O)/C=C/Cn1ccnc1
reaction energy: -124 kJ/mol

---

reactant: C=C=CC(C)C.c1c[nH]cn1
product: C=C1[C@H]2N=C[C@H](N2)[C@H]1C(C)C
reaction energy: -60 kJ/mol

reactant: C=C=CC(C)C.c1c[nH]cn1
product: C=C1[C@H]2C=N[C@H](N2)[C@H]1C(C)C
reaction energy: -63 kJ/mol

reactant: C=C=CC(C)C.c1c[nH]cn1
product: C=C(C=C(C)C)C1CNC=N1
reaction energy: -73 kJ/mol

reactant: C=C=CC(C)C.c1c[nH]cn1
product: C=C(CC(C)C)n1ccnc1
reaction energy: -145 kJ/mol

reactant: C=C=CC(C)C.c1c[nH]cn1
product: CC(C)C=C=CC1N=CCN1
reaction energy: 15 kJ/mol

reactant: C=C=CC(C)C.c1c[nH]cn1
product: C=C=C(C(C)C)C1C=NCN1
reaction energy: 18 kJ/mol